Loss of methanol: 10 computed examples (gas phase, no zero-point energy; products apart; closed-shell steps only)

barrier, reaction energy in kcal/mol
CO[C@@]1(C)O[C@]1(O)C=S → CC(=O)C(=O)C=S.CO: 24.9 ± 0.6, 0.0 ± 0.6
CON(C)C/C(C)=N/O → C=NC/C(C)=N/O.CO: 60.5 ± 0.6, -15.3 ± 0.6
COCN(CBr)C1=COCC1 → CO.[CH]N(CBr)C1=COCC1: 64.6 ± 0.8, 57.0 ± 0.8
COC(NO)C(C)C → CC(C)=CNO.CO: 67.4 ± 0.6, 19.0 ± 0.6
CC#C[C@@](C)(OC)[C@H](C)F → C=C=C=C(C)C(C)F.CO: 69.5 ± 0.7, 25.5 ± 0.7
C=NC(O)CC(C)(C)OC → C=NC(O)CC(=C)C.CO: 71.6 ± 0.7, 22.0 ± 0.7
CCC/C(N)=C(\C)OC → C=C=C(N)CCC.CO: 77.0 ± 0.6, 32.7 ± 0.6
C=C(CC(O)S)OC → C=C=CC(O)S.CO: 82.2 ± 0.6, 35.2 ± 0.6
CNNC(F)(COC)OC → CO.COC1(F)CCNN1: 100.5 ± 2.1, -4.9 ± 0.7
CCCC(N)(CO)CS → CCCC(=N)CS.CO: 110.6 ± 0.6, 20.1 ± 0.6